Isomers, calculated energies in kcal/mol (electronic energies, gas phase; best shapes found)

CC(=O)/C=C/C=N/N < N/N=C/C/C=C\C=O < N/N=C/C=C/C1CO1 < N/N=C/C=C=CCO < NNC=C=CC1CO1 < NN/C=C\[C@H]1[C@@H]2O[C@H]12
0.0, 11.8 ± 0.6, 29.3 ± 0.6, 31.8 ± 0.6, 57.6 ± 0.6, 77.4 ± 0.6

C#CC/C=C\C=N\Br < C#C/C=C/C=C\NBr < BrNC1C=C=CC=C1
0.0, 2.8 ± 0.6, 16.9 ± 0.6

C/C=C\N=C(F)F < C=C/C=N\C(F)F < F/C=N\C=C/CF < F/C=N/C=C\CF < FC(F)N1C=CC1
0.0, 4.3 ± 0.5, 7.6 ± 0.5, 8.4 ± 0.5, 19.8 ± 0.5

CNC/C=C/N=C\Cl < CNC/C=C\N=C\Cl < [C-]#[N+]C(Cl)CCNC < CNC[C@H]1C=N[C@H]1Cl
0.0, 2.4 ± 0.6, 6.4 ± 0.6, 10.4 ± 0.6

C=C/C(C=O)=N\SCCC < CCC/C=C/C(C=O)=N\S < CCC/C=C\C(C=O)=N/S < CCC1CC=C(C=O)N=[SH]1 < CCCC/C=C(/C=O)N=S < CC[C@H]1C[C@@H]1/C(=C\O)N=S < CCCC[C@H]1C2=NSO[C@H]21
0.0, 0.6 ± 2.1, 2.9 ± 2.1, 18.2 ± 2.1, 20.6 ± 2.1, 24.8 ± 2.1, 55.7 ± 2.1

COC1CC=CN1C(F)(F)F < CO/C=C/C=C\NC(F)(F)F < COC/C=C\C=N\C(F)(F)F < COC/C=C\C(F)N=C(F)F < COCC=C=CNC(F)(F)F
0.0, 8.6 ± 0.8, 13.8 ± 0.8, 28.4 ± 0.8, 31.1 ± 0.8